Calculated reactions, lowest barriers found (electronic energies, gas phase; relative to the pair in contact; products in contact; ±0.04 eV)

COC(=O)CC(F)(F)F.[CH2-]C#N
- COC([O-])(CC#N)CC(F)(F)F: activation energy 0.21 eV; energy change -0.57 eV
- C=C=N.CO/C([O-])=C/C(F)(F)F: activation energy 0.49 eV; energy change 0.39 eV
- CC#N.[CH2-]OC(=O)CC(F)(F)F: activation energy 0.97 eV; energy change 0.85 eV

---

CC(=O)OCc1ccccc1.[CH2-]C#N
- C=C([O-])OCc1ccccc1.CC#N: activation energy 0.39 eV; energy change -0.35 eV
- CC(=O)[O-].N#CCCc1ccccc1: activation energy 0.57 eV; energy change -1.98 eV
- CC#N.CC(=O)O[CH-]c1ccccc1: activation energy 0.87 eV; energy change 0.05 eV
- CC#N.CC(=O)OCc1[c-]cccc1: activation energy 0.94 eV; energy change 0.79 eV

---

COC(C)=O.O=P([O-])(O)O
- COC(C)(O)OP(=O)([O-])O: activation energy 0.55 eV; energy change 0.22 eV
- CC(=O)O.COP(=O)([O-])O: activation energy 2.80 eV; energy change -0.32 eV

---

C=CCC(=O)OC.[F-]
- C=C/C=C(\[O-])OC.F: activation energy 0.03 eV; energy change -0.39 eV